Calculated reactions and barriers (gas phase, electronic energies; from a machine-learned potential, ±0.6 kcal/mol)

[O-]c1s[cH:2][nH+:1]c1CC[SiH3] → O=C1S[CH2:2][N:1]=C1CC[SiH3] ([1,2] hydrogen shift): broken N1–H3; formed C2–H3; activation energy 42 kcal/mol   reaction energy -14 kcal/mol

[O-]c1sc[nH+:2][c:1]1CC[SiH3] → O=C1SC=[N:2][CH:1]1CC[SiH3] ([1,2] hydrogen shift): broken N2–H3; formed C1–H3; activation energy 45 kcal/mol   reaction energy -12 kcal/mol